Calculated reactions, lowest barriers found (gas phase, electronic energies; products apart)

Reactions of CC(=O)C/C(C)=N\CF
- C=N/C(C)=C\C(C)=O.F: barrier 190 ± 3 kJ/mol   reaction energy 64 ± 3 kJ/mol
- C[C@]1(O)C[C@@]1(C)/N=C/F: barrier 212 ± 3 kJ/mol   reaction energy 83 ± 3 kJ/mol
- C=C(C)/N=C/F.CC=O: barrier 258 ± 3 kJ/mol   reaction energy 102 ± 3 kJ/mol
- CC(/C=C(\C)O)=N/CF: barrier 272 ± 3 kJ/mol   reaction energy 41 ± 3 kJ/mol
- C=C1CC(C)(O)N1CF: barrier 277 ± 3 kJ/mol   reaction energy 55 ± 3 kJ/mol
- C=C(CC(C)=O)NCF: barrier 280 ± 3 kJ/mol   reaction energy 0 ± 3 kJ/mol
- C[C@H]1C[C@](C)(/N=C\F)O1: barrier 292 ± 3 kJ/mol   reaction energy 60 ± 3 kJ/mol

---

Reactions of OC1OCOCO1
- O=COCOCO: barrier 178 ± 1 kJ/mol   reaction energy -10 ± 1 kJ/mol
- C=O.C=O.O=CO: barrier 185 ± 1 kJ/mol   reaction energy 109 ± 1 kJ/mol
- O=C1OCOCO1.[H][H]: barrier 362 ± 1 kJ/mol   reaction energy 62 ± 1 kJ/mol